Computed reactant, transition state and product (gas phase, electronic energies; ±0.7 kcal/mol)

CC#CS[C@@H]1CCN[C@H]1O → CC#CSC(C=O)CCN

Reactant (Å):
C 4.064 0.013 -1.300
C 2.947 0.152 -0.371
C 2.023 0.274 0.401
S 0.757 0.444 1.501
C -0.613 0.826 0.365
C -1.898 0.909 1.185
C -2.295 -0.560 1.378
N -1.733 -1.269 0.209
C -0.915 -0.353 -0.556
O -1.651 0.178 -1.647
H 3.719 -0.387 -2.252
H 4.809 -0.670 -0.897
H 4.543 0.973 -1.485
H -0.376 1.730 -0.186
H -1.775 1.439 2.127
H -2.644 1.431 0.589
H -1.872 -0.955 2.302
H -3.375 -0.678 1.422
H -1.192 -2.068 0.495
H -0.015 -0.854 -0.917
H -2.266 -0.514 -1.903

Transition state (Å), 36.6 kcal/mol above it:
C 4.154 0.105 -1.163
C 2.999 0.218 -0.280
C 2.037 0.314 0.449
S 0.722 0.458 1.492
C -0.603 0.835 0.294
C -1.921 0.911 1.065
C -2.297 -0.553 1.279
N -1.871 -1.202 0.024
C -0.835 -0.301 -0.708
O -1.621 0.020 -1.758
H 3.856 -0.299 -2.129
H 4.897 -0.564 -0.733
H 4.620 1.075 -1.326
H -0.355 1.751 -0.233
H -1.845 1.458 2.002
H -2.655 1.401 0.429
H -1.745 -0.980 2.114
H -3.362 -0.706 1.440
H -1.624 -2.180 0.115
H 0.079 -0.870 -0.923
H -2.392 -0.829 -0.990

Product (Å), at 8.1 kcal/mol:
C 4.301 0.691 -1.101
C 3.101 0.450 -0.306
C 2.107 0.253 0.356
S 0.729 -0.040 1.281
C -0.519 0.619 0.133
C -1.883 0.698 0.819
C -2.342 -0.638 1.383
N -2.256 -1.665 0.350
C -0.587 -0.191 -1.154
O -1.293 0.154 -2.070
H 4.138 0.398 -2.137
H 5.133 0.105 -0.713
H 4.582 1.741 -1.079
H -0.202 1.624 -0.144
H -1.854 1.444 1.613
H -2.591 1.046 0.064
H -1.686 -0.938 2.201
H -3.345 -0.516 1.807
H -2.403 -2.586 0.740
H 0.070 -1.071 -1.217
H -2.957 -1.521 -0.365

Changing bonds at start, saddle and product (Å; atoms numbered as listed): N8–C9 1.45, 1.56, 2.69; O10–H21 0.96, 1.38, 2.91; N8–H21 2.30, 1.20, 1.01